Reactions found by calculation (electronic energies, gas phase; relative to separate molecules; from a machine-learned potential)

reactant: N=C(Br)[C:4]#[CH:3].NN(S)[C:1]#C[OH:2]
product: N=C(Br)[C:4]([C:1](=C=[O:2])N(N)S)=[CH2:3]
bonds: broken O2-H5; formed C1-C4, H5-C3
barrier: 11.4 ± 0.8 kcal/mol
reaction energy: -82.5 ± 0.8 kcal/mol

reactant: N=C(Br)C#[CH:2].NN(S)[C:1]#CO
product: [NH-]C(Br)=C=[CH:2]/[C:1]([C]O)=[N+](/N)S
bonds: formed C1-C2
barrier: 16.6 ± 0.8 kcal/mol
reaction energy: 8.8 ± 2.2 kcal/mol

reactant: N=C(Br)C#[CH:2].NN(S)[C:1]#CO
product: [NH-]C(Br)=C=[CH:2]/[C:1]([C]O)=[N+](\N)S
bonds: formed C1-C2
barrier: 17.6 ± 0.8 kcal/mol
reaction energy: 6.4 ± 0.8 kcal/mol

reactant: CC(CF)[CH2:3]C.FC1=N[C:1]12C=[CH:2]2
product: C[C@@H](CF)[C@H:3](C)[CH2:2]/C=[C:1]1N=C\1F
bonds: broken C1-C2, C3-H4; formed C2-C3, C2-H4
barrier: 45.8 ± 0.9 kcal/mol
reaction energy: -51.5 ± 0.8 kcal/mol

reactant: CN1C=C(Cl)O[Si]1(N)C([NH2:1])=[S:2]
product: CN1C=C(Cl)O[Si]1(N)C(=[NH:1])[SH:2]
bonds: broken N1-H3; formed S2-H3
barrier: 43.5 ± 0.8 kcal/mol
reaction energy: 12.4 ± 0.8 kcal/mol

reactant: CN1[Si](N)(C(=S)[NH2:2])OC(Cl)=[CH:1]1
product: CN1[Si](N)(C([S-])=[NH:2])[O+]=C(Cl)[CH2:1]1
bonds: broken N2-H3; formed C1-H3
barrier: 52.5 ± 0.8 kcal/mol
reaction energy: 44.4 ± 0.8 kcal/mol

reactant: CN1[Si](N)(C(N)=S)O[C:2](Cl)=[CH:1]1
product: CN1[Si@@](N)(C(N)=S)O[C@@H:2](Cl)[C:1]1
bonds: broken C1-H3; formed C2-H3
barrier: 60.6 ± 0.8 kcal/mol
reaction energy: 25.3 ± 0.8 kcal/mol

reactant: NC(=S)[Si:3]1(N)OC(Cl)=C[N:2]1[CH3:1]
product: NC(=S)[SiH:3](N)O/C(Cl)=C\[N:2]=[CH2:1]
bonds: broken C1-H4, N2-Si3; formed Si3-H4
barrier: 80.0 ± 0.8 kcal/mol
reaction energy: 32.2 ± 0.8 kcal/mol